Lowest calculated barriers found (gas phase, electronic energies; products apart; ±0.6 kcal/mol)

# C[C@H]1C[C@H]1COF

| product | barrier (kcal/mol) | reaction energy (kcal/mol) |
|---|---|---|
| C[C@H]1C[C@H]1C=O.F | 41.2 | -75.3 |
| C[C@H]1C[C@H]1OCF | 48.0 | -70.4 |
| C[C@H]1C[C@@]12CO2.F | 55.0 | -41.9 |

# C=C(F)C[SiH](C)CC

| product | barrier (kcal/mol) | reaction energy (kcal/mol) |
|---|---|---|
| C=C=C.CC[SiH](C)F | 48.5 | -6.4 |
| C=C(C)F.C=[SiH]CC | 58.9 | 52.2 |
| C=C=C[SiH](C)CC.F | 69.1 | 24.0 |
| C#CC[SiH](C)CC.F | 71.5 | 26.5 |

# CC(C)OC(C)(N)CCO

| product | barrier (kcal/mol) | reaction energy (kcal/mol) |
|---|---|---|
| CC(=N)CCO.CC(C)O | 54.0 | 11.2 |
| C/C(N)=C\CO.CC(C)O | 57.1 | 18.2 |
| C=C(N)CCO.CC(C)O | 57.4 | 16.6 |
| C=CC(C)(N)OC(C)C.O | 75.2 | 14.7 |
| C.CC(C)OC(=N)CCO | 93.9 | 5.3 |
| CC(=N)OC(C)C.CCO | 103.6 | 8.4 |